Easiest reactions found, calculated (gas phase, no zero-point energy; products apart; closed-shell steps only)

reaction, barrier, reaction energy (eV)
BN(C)S/C(=N\CC)OC=C >> BN=C.C=COC(=S)NCC  2.71 ± 0.03  0.13 ± 0.03
BN(C)S/C(=N\CC)OC=C >> C=CO/C(=N/CC)SBNC  3.07 ± 0.09  -1.61 ± 0.03
BN(C)S/C(=N\CC)OC=C >> BN(C)S[C]NCC.C=C=O  3.12 ± 0.03  1.34 ± 0.03